Calculated reactions, lowest barriers found (gas phase, electronic energies; products apart; closed-shell steps only; machine-learned potential, ±0.03 eV)

**CCO/C=C(\N)NN**

| product | barrier (eV) | reaction energy (eV) |
|---|---|---|
| CCOC/C(N)=N/N | 2.07 | -0.73 |
| C=C.NNC(N)C=O | 2.22 | 0.54 |
| CCO/C=C(\[NH3+])[N-]N | 2.42 | 1.83 |
| CCO/C=C(\[NH-])[NH2+]N | 2.52 | 1.74 |

**CC/N=N/CCC(C)=N**

| product | barrier (eV) | reaction energy (eV) |
|---|---|---|
| C=C1CCNN(CC)N1 | 2.12 | 0.86 |
| C/C=N/NCCC(C)=N | 3.02 | 0.03 |